Isomers by computed energy, kcal/mol (gas phase, no zero-point energy; best shapes found)

| isomer | energy |
|---|---|
| CC1(C(=O)Cl)CCN=C1N | 0.0 |
| CO/C(Cl)=C1/CCN=C1N | 27.2 ± 0.7 |
| COC(Cl)C1=C(N)N=CC1 | 29.0 ± 0.7 |
| CO/C(Cl)=C1/CCNC1=N | 31.0 ± 0.7 |
| CO/C(Cl)=C/CCN=C=N | 50.4 ± 0.7 |
| C/C=N\C(N)=C=C(Cl)OC | 68.5 ± 0.7 |

| isomer | energy |
|---|---|
| CC1COCOCN1 | 0.0 |
| C=C(C)NCOCO | 4.9 ± 0.6 |
| C=NC(C)COCO | 9.9 ± 0.6 |
| C/C=N/COCOC | 16.3 ± 0.6 |

| isomer | energy |
|---|---|
| BC(=C)C/C=N/O | 0.0 |
| B[C@@]1(C)C[C@@H]1N=O | 17.6 ± 0.5 |
| C#C[BH2-]C/C=[NH+]/O | 29.1 ± 0.5 |

| isomer | energy |
|---|---|
| CC(=C=C=O)CC[SiH2]O | 0.0 |
| C[C@@]12CC[Si@H](O)C1=C2O | 5.8 ± 0.6 |
| C[C@@]12CC[Si@@H]1[C@]2(O)C=O | 35.1 ± 0.7 |
| CC1(C(O)=C=O)CC[SiH2]1 | 36.4 ± 0.6 |

| isomer | energy |
|---|---|
| CB1CC(C)C=N1 | 0.0 |
| C=CC1CNB1C | 9.7 ± 0.5 |
| CB1N[C@@H]2[C@@H](C)[C@H]12 | 20.0 ± 0.5 |
| CB1CC(C)[C]N1 | 26.1 ± 0.5 |
| C=BN[C@H]1C[C@@H]1C | 38.9 ± 0.5 |

| isomer | energy |
|---|---|
| C=C(C(F)=S)/C(F)=C/C | 0.0 |
| C=C(C(F)=S)/C(F)=C\C | 1.5 ± 0.6 |
| CC1CC(C(F)=S)=C1F | 3.1 ± 0.6 |
| CC1=C(F)/C(=C(/F)S)C1 | 15.6 ± 0.6 |
| F/C(S)=C1\C[C@@H]2C[C@]12F | 27.9 ± 0.6 |

| isomer | energy |
|---|---|
| C#CCC(C)(O)OC | 0.0 |
| C#C[C@@H](O)[C@@H](C)OC | 11.1 ± 0.3 |
| C=C1O[C@H]1[C@@H](C)OC | 13.5 ± 0.3 |

| isomer | energy |
|---|---|
| C=C(S)NCCC | 0.0 |
| CCCNC1CS1 | 0.6 ± 0.5 |
| CCCNCC=S | 7.5 ± 0.5 |
| CCC/[NH+]=C/C[S-] | 14.0 ± 0.5 |

| isomer | energy |
|---|---|
| COC(O)(O)CNC(C)=O | 0.0 |
| CO[C@@]1(O)CN[C@](C)(O)O1 | 15.5 ± 0.7 |
| COC(O)(O)C/N=C(\C)O | 17.1 ± 0.7 |

| isomer | energy |
|---|---|
| C[C@@H]1CNCS[C@@]1(C)N | 0.0 |
| CC(=N)C(C)CNCS | 14.8 ± 0.6 |
| C/C(N)=C(/C)CNCS | 17.8 ± 0.7 |
| C=C(N)C(C)CNCS | 18.2 ± 0.6 |
| C=NC[C@@H](C)[C@](C)(N)S | 18.4 ± 0.6 |
| C=NCSC(C)(N)CC | 18.7 ± 0.6 |